Computed reactions, easiest found (gas phase, electronic energies; relative to separate molecules; products apart, ions in contact; closed-shell steps only)

reactant: CS[C@@]12CC[C@@H]1SC2
product: CSC1(CS)C=CC1
barrier: 2.53 ± 0.09 eV
reaction energy: 0.34 ± 0.02 eV

reactant: CS[C@@]12CC[C@@H]1SC2
product: C1=C2CCC2S1.CS
barrier: 3.57 ± 0.02 eV
reaction energy: 2.02 ± 0.02 eV

reactant: CS[C@@]12CC[C@@H]1SC2
product: CSC1=CCCSC1
barrier: 3.60 ± 0.09 eV
reaction energy: -0.89 ± 0.02 eV

reactant: C1=NOPC1
product: C=C=N.O=P
barrier: 2.30 ± 0.02 eV
reaction energy: 0.72 ± 0.02 eV

reactant: C1=NOPC1
product: C1=CP[OH+][N-]1
barrier: 2.95 ± 0.02 eV
reaction energy: 2.18 ± 0.02 eV

reactant: CC(=S)C(N)=S.NC=C=C=C=S
product: C/C(SSC#CC#CN)=C(/N)S
barrier: 0.78 ± 0.04 eV
reaction energy: -0.18 ± 0.04 eV

reactant: CC(=S)C(N)=S.NC=C=C=C=S
product: CC(=S)C(=N)SC(N)C=C=C=S
barrier: 1.18 ± 0.09 eV
reaction energy: -0.63 ± 0.04 eV

reactant: CC(=S)C(N)=S.NC=C=C=C=S
product: CC(=S)C(=N)[S-].[NH2+]=CC#CC=S
barrier: 1.28 ± 0.04 eV
reaction energy: 0.75 ± 0.04 eV

reactant: CC(=S)C(N)=S.NC=C=C=C=S
product: CC(=S)C(=S)NC(=S)C#CCN
barrier: 2.17 ± 0.04 eV
reaction energy: -1.07 ± 0.04 eV